Easiest reactions found, calculated (electronic energies, gas phase; products apart; ±0.02 eV)

Start: CC[C@H](O)[C@@H](F)N=O

| product | barrier (eV) | reaction energy (eV) | kind |
|---|---|---|---|
| CCC=O.O/N=C/F | 1.33 | 0.02 |  |
| C/C=C/O.O/N=C\F | 1.87 | 0.33 |  |
| C/C=C/O.O/N=C/F | 1.93 | 0.40 |  |
| CCC(O)/C(F)=N\O | 2.46 | -0.71 |  |
| CCN(O)C(F)C=O | 2.68 | -0.39 |  |
| CC/C=C(/F)N=O.O | 2.69 | 0.49 | loss of water |
| CC/C(O)=C\N=O.F | 3.21 | 0.02 | loss of hydrogen fluoride |